[R]CC(=N)O ([1,3] hydrogen shift): calculated barriers against R (electronic energies, gas phase; lowest routes found; from a machine-learned potential, ±2 kJ/mol)

R = carbamoyl: N=C(O)CC(N)=O → NC(=O)CC(N)=O

| R | barrier relative to R = H (kJ/mol) | reaction energy (kJ/mol) |
|---|---|---|
| silyl | -3 | -47 |
| dimethylphosphino | -4 | -48 |
| propynyl | 2 | -48 |
| cyano | 4 | -52 |
| 4-pyridyl | 1 | -46 |
| ethyl | -2 | -47 |
| methylsulfinyl | 0 | -59 |
| 4-chlorophenyl | 1 | -46 |
| 4-cyanophenyl | 2 | -45 |
| dihydroxyboryl | 12 | -60 |
| trimethylsilyl | -6 | -48 |
| cyclobutyl | 0 | -46 |
| 2-furyl | 1 | -48 |
| trifluoromethoxy | 4 | -51 |
| tert-butyl | -3 | -46 |
| vinyl | 1 | -46 |
| carbamoyl | -8 | -58 |
| ethynyl | 3 | -49 |
| phenoxy | 4 | -51 |
| aminomethyl | -4 | -55 |
| acetamido | 10 | -48 |
| 4-methylphenyl | 1 | -46 |
| 4-fluorophenyl | 6 | -45 |
| dimethylamino | 2 | -51 |
| 2-thienyl | 1 | -47 |
| methylthio | 2 | -50 |
| methoxymethyl | -3 | -56 |
| carboxy | -2 | -54 |
| methoxy | 2 | -51 |
| chloro | 3 | -51 |
| carboxymethyl | -3 | -53 |
| trifluoromethyl | 0 | -49 |
| methylsulfonyl | -1 | -58 |
| benzyl | -2 | -51 |
| oxiranyl | -1 | -54 |
| isopropyl | -2 | -46 |
| difluoromethyl | 0 | -50 |
| acetoxy | 5 | -49 |
| acetyl | -1 | -53 |
| H | 0 | -44 |
| formyl | -3 | -54 |
| cyclopropyl | 0 | -44 |
| fluoro | 4 | -51 |
| cyanomethyl | -1 | -52 |
| bromo | 2 | -51 |
| mercapto | 2 | -49 |
| 4-methoxyphenyl | 7 | -46 |
| allyl | -2 | -48 |
| hydroxy | 4 | -53 |
| chloromethyl | -1 | -50 |
| amino | 2 | -51 |
| 2-hydroxyethyl | -8 | -58 |
| 2-oxopropyl | -3 | -55 |
| methoxycarbonyl | -3 | -54 |
| hydroxymethyl | -8 | -57 |
(R = H: 145 kJ/mol)